Calculated relative energies of isomers, kJ/mol (gas phase, electronic energies; best shapes found; ±1.7 kJ/mol)

| isomer | energy |
|---|---|
| COCc1cccc([O-])c1 | 0 |
| COc1cccc(C[O-])c1 | 98 |
| CO[CH-]c1cccc(O)c1 | 142 |
| COCc1[c-]c(O)ccc1 | 159 |
| COCc1cc[c-]c(O)c1 | 159 |
| COCc1c[c-]cc(O)c1 | 215 |
| COCC1=CC(=O)C[C-]=C1 | 247 |

| isomer | energy |
|---|---|
| CCC1=NCCSC1 | 0 |
| C1CNC2(C1)CSC2 | 33 |
| C=NCC1(CC)CS1 | 78 |
| C=NC1(CC)CSC1 | 83 |